Computed reactions, easiest found (gas phase, no zero-point energy; reactants and products apart; closed-shell steps only)

product, barrier, reaction energy (kcal/mol)

C=C(C=O)NCN
C=C1NCNC1O	45.0 ± 0.5	2.1 ± 0.5
C=N.CC(=N)C=O	49.9 ± 0.5	21.3 ± 0.5
C=NC(=C)C=O.N	60.8 ± 0.5	21.3 ± 0.5  (loss of ammonia)
C/C(C=O)=N/CN	72.8 ± 0.5	6.0 ± 0.5  ([1,3] hydrogen shift)

---

N#CC1(P)CC1.OC1=C(F)CO1
N=C(C1(P)CC1)C1(F)COC1=O	14.3 ± 0.8	-46.2 ± 0.8  (addition)
N=C(OC1=C(F)CO1)C1(P)CC1	40.0 ± 0.8	-4.1 ± 0.8  (addition)

---

C#COC(C)C.CB(O)CSN
CB(O)C([C]OC(C)C)CSN	34.9 ± 0.9	-4.7 ± 0.8
C=C(OB(C)CSN)OC(C)C	42.5 ± 0.8	-38.4 ± 0.8  (addition)
CB(O)/C=C(/CSN)OC(C)C	45.2 ± 0.9	-49.9 ± 0.8

---

C=C(C)C(C)C(C)=C=N
C=C1C(=N)C(C)(C)C1C	57.1 ± 0.6	-6.4 ± 0.6
C[C@H]1C[C@](C)(C#N)[C@@H]1C	64.5 ± 0.6	-25.2 ± 0.6
C=C(C)[C@H](C)[C@@]1(C)C=N1	66.7 ± 0.6	16.2 ± 0.6
C=C1C(=N)C[C@H](C)[C@@H]1C	69.9 ± 2.1	-25.7 ± 0.6
C#CC.C/C=C(/C)C=N	72.2 ± 0.6	27.2 ± 0.6

---

CC(N)/C=C/CC(C)C
CC(C)CC[C@H]1N[C@H]1C	78.9 ± 0.6	10.2 ± 0.6
CC(C)CC[C@H]1N[C@@H]1C	84.6 ± 2.1	9.7 ± 0.6
C=CCC(C)C.CC=N	101.8 ± 0.6	19.3 ± 0.6

---

CCC1=COBC1OCS
C=S.CCC1=COBC1O	39.6 ± 0.7	20.7 ± 0.7
C=C(CC)C(B=O)OCS	91.9 ± 0.7	-12.2 ± 0.7

---

C=C(C)C(=O)Cl.CPOOCO
C=C(C)C(=O)OCOOPC.Cl	35.5 ± 0.8	-5.6 ± 0.8
C=C(C)C(Cl)OP(C)OOCO	41.1 ± 0.9	-22.2 ± 0.8  (addition)
C/C(CP(C)OOCO)=C(/O)Cl	45.6 ± 0.8	-12.7 ± 0.8  (addition)

---

CCC/C(=C/N=N)OC
CCCC1(OC)C=NN1	37.8 ± 0.6	8.7 ± 0.6  (ring closure (ring of 4))
CCC/C([O-])=C/[N+](C)=N	51.0 ± 0.7	-11.5 ± 0.6  ([1,4] shift of a group)
CCCC(=C=NN)OC	62.2 ± 0.7	12.6 ± 0.6  ([1,3] hydrogen shift)
CC[C@H]1[C@H](N=N)[C@@H]1OC	75.0 ± 2.1	12.5 ± 0.6
CO[C@]1(/C=N/N)C[C@H]1C	78.7 ± 0.7	7.1 ± 0.6
CCCC1C=NNCO1	79.2 ± 2.1	-17.8 ± 0.6

---

CN(C)CSC(O)(F)[SiH3]
CN(C)CSC(O)[SiH2]F	20.9 ± 0.6	-44.6 ± 0.6
CN(C)CO.FC([SiH3])=S	44.1 ± 0.6	23.3 ± 0.6
CN(C)CS.O=C(F)[SiH3]	49.3 ± 0.6	5.2 ± 0.6
CN(C)CSC1(F)O[SiH2]1.[H][H]	73.8 ± 0.6	31.2 ± 0.6  (loss of hydrogen)

---

CCO/C(=C/F)CC=O
C=C.O=CCC(=O)CF	48.9 ± 0.7	8.0 ± 0.6  (loss of ethylene)
CCO.O=CC=C=CF	70.1 ± 0.6	32.0 ± 0.6  (loss of ethanol)
CCC(F)C(=O)CC=O	74.6 ± 2.1	-23.2 ± 0.6  ([1,3] shift of a group)
C[C@H]1O/C(=C/F)C[C@@H]1O	81.6 ± 0.6	-10.7 ± 0.6

---

CC1=C(C)C(C)(O)CC1
CC1=CCC(C)=C1C.O	62.0 ± 0.4	10.7 ± 0.4  (loss of water)
C=C1CCC(C)=C1C.O	62.2 ± 0.4	11.5 ± 0.4  (loss of water)
C[C@H]1CC[C@]2(C)O[C@]12C	70.0 ± 0.4	9.3 ± 0.4
C.CC1=CCC(O)=C1C	76.5 ± 0.4	18.0 ± 0.4  (loss of methane)
C/C=C(\C)CCC(C)=O	83.1 ± 0.4	8.6 ± 0.4
C.CC1=C(C)C(=O)CC1	83.7 ± 0.5	1.5 ± 0.4  (loss of methane)
CC/C(C)=C(/C)C(C)=O	84.6 ± 0.4	8.7 ± 0.4

---

C=CCOC=O.CC(O)O
C=CCOCO.CC(=O)O	37.6 ± 0.4	-2.2 ± 0.4
C[C@H](O)O[C@H](C)COC=O	54.3 ± 0.4	-18.9 ± 0.4  (addition)
C[C@@H](COC=O)O[C@H](C)O	55.5 ± 0.4	-19.2 ± 0.4  (addition)
CC(O)OCCCOC=O	55.6 ± 0.4	-16.3 ± 0.4  (addition)
C=CCOC(O)C(C)(O)O	84.9 ± 0.5	-4.7 ± 0.4  (addition)
CC(COC=O)CC(O)O	92.0 ± 0.5	-25.1 ± 0.4  (addition)